Calculated reactions, lowest barriers found (gas phase, no zero-point energy; relative to separate molecules; products apart, ions in contact; closed-shell steps only)

reactant: C=C([C@H](C)[C@@H](C)F)[C@@](C)(O)F
product: C=C(C(C)=O)[C@H](C)[C@@H](C)F.F
barrier: 42.8 ± 0.8 kcal/mol
reaction energy: 6.6 ± 0.8 kcal/mol

reactant: C=C([C@H](C)[C@@H](C)F)[C@@](C)(O)F
product: C=C[C@H](C)[C@@H](C)F.CC(=O)F
barrier: 88.6 ± 0.8 kcal/mol
reaction energy: 6.1 ± 0.8 kcal/mol

reactant: C=C(C)N=C(CC)CC
product: C/C=C(\CC)N=C(C)C
barrier: 41.6 ± 0.6 kcal/mol
reaction energy: -0.8 ± 0.6 kcal/mol

reactant: C=C(C)N=C(CC)CC
product: CCC1(CC)CC(C)=N1
barrier: 42.4 ± 0.6 kcal/mol
reaction energy: 1.9 ± 0.6 kcal/mol

reactant: C=C(C)N=C(CC)CC
product: C=C(CC)/N=C(/C)CC
barrier: 76.8 ± 0.7 kcal/mol
reaction energy: 0.0 ± 0.6 kcal/mol

reactant: C=C(C)N=C(CC)CC
product: CCC1=NC(C)(C)CC1
barrier: 85.1 ± 0.6 kcal/mol
reaction energy: -21.0 ± 0.6 kcal/mol

reactant: C=C(C)N=C(CC)CC
product: C.C=C=N/C(=C\C)CC
barrier: 87.3 ± 0.6 kcal/mol
reaction energy: 27.8 ± 0.6 kcal/mol

reactant: CCC(=C=NC)C(C)CC
product: C=CCC.CCC#CNC
barrier: 63.7 ± 0.7 kcal/mol
reaction energy: 39.1 ± 0.7 kcal/mol

reactant: C=NC(=C)/C=N\CC
product: C/C=N\C1C/C1=N/C
barrier: 44.0 ± 0.6 kcal/mol
reaction energy: 16.7 ± 0.6 kcal/mol

reactant: C=NC(=C)/C=N\CC
product: C=C1C(/N=C/C)N1C
barrier: 46.1 ± 0.6 kcal/mol
reaction energy: 17.1 ± 0.6 kcal/mol

reactant: CC=C=C(CC)OCOC
product: CCC#CCC.COC=O
barrier: 45.1 ± 0.4 kcal/mol
reaction energy: -11.2 ± 0.4 kcal/mol

reactant: CC=C=C(CC)OCOC
product: C/C=C(/COC)C(=O)CC
barrier: 58.9 ± 0.4 kcal/mol
reaction energy: -28.5 ± 0.4 kcal/mol

reactant: CC=C=C(CC)OCOC
product: COCOC1=CC(C)CC1
barrier: 100.8 ± 0.4 kcal/mol
reaction energy: -27.4 ± 0.4 kcal/mol

reactant: ClC1NCCN1.N/N=C1/[C@@H]2O[C@H]12
product: C1=[NH+]CCN1.NN=C=CC=O.[Cl-]
barrier: 18.9 ± 0.9 kcal/mol
reaction energy: -69.4 ± 0.8 kcal/mol

reactant: CS[C@](C)(N)[C@@H](C)O
product: C[NH2+][C@@](C)([S-])[C@@H](C)O
barrier: 69.0 ± 0.6 kcal/mol
reaction energy: 16.8 ± 0.6 kcal/mol

reactant: CS[C@](C)(N)[C@@H](C)O
product: C=CC(C)(N)SC.O
barrier: 73.9 ± 0.6 kcal/mol
reaction energy: 16.1 ± 0.6 kcal/mol

reactant: CS[C@](C)(N)[C@@H](C)O
product: C/C(N)=C(\C)O.CS
barrier: 76.6 ± 0.6 kcal/mol
reaction energy: 18.3 ± 0.6 kcal/mol

reactant: CS[C@](C)(N)[C@@H](C)O
product: CCO.CSC(C)=N
barrier: 101.2 ± 0.6 kcal/mol
reaction energy: 17.6 ± 0.6 kcal/mol

reactant: COCNN.N#CF
product: COCNNC#N.F
barrier: 25.7 ± 0.6 kcal/mol
reaction energy: -25.5 ± 0.6 kcal/mol

reactant: COCNN.N#CF
product: COCNNC(=N)F
barrier: 34.3 ± 0.6 kcal/mol
reaction energy: -40.2 ± 0.6 kcal/mol